Calculated reactions (gas phase, electronic energies; relative to separate molecules; closed-shell steps only; from a machine-learned potential)

CC(N[CH:2](C)C)=[C:1]=O → C/C([NH+]=[C:2](C)C)=[CH:1]\[O-] ([1,4] hydrogen shift): broken C2–H3; formed C1–H3; activation energy 30.1 ± 0.6 kcal/mol

C[C:1](=C=[O:2])[NH:3][CH:4](C)C → C[C:1]#C[OH:2].C[C:4](C)=[NH:3] (fragmentation): broken C1–N3, C4–H5; formed O2–H5; activation energy 60.7 ± 0.6 kcal/mol

CC(C)[NH:3][C:2](=C=O)[CH3:1] → CC(C)[NH2:3].O=C=[C:2]=[CH2:1] (fragmentation): broken C1–H4, C2–N3; formed N3–H4; activation energy 66.8 ± 0.6 kcal/mol

CC(NC(C)[CH3:3])=[C:1]=[O:2] → CC1=[C:1]([OH:2])[CH2:3]C(C)N1 (rearrangement): broken C3–H4; formed C1–C3, O2–H4; activation energy 69.9 ± 0.6 kcal/mol

---

CC(C)(O)[B-:2]1([CH3:1])[CH2:3][SH+:4]1 → CC(C)(O)[B:2]([CH2:3][CH3:1])[SH:4] (rearrangement): broken C1–B2, C3–S4; formed C1–C3; activation energy 50.3 ± 0.6 kcal/mol

C[B-:1]1([C:2](C)(C)[OH:3])C[SH+]1 → C[BH-:1]1C[SH+]1.C[C:2](C)=[O:3] (loss of acetone): broken B1–C2, O3–H4; formed B1–H4; activation energy 86.8 ± 0.6 kcal/mol

---

C[C:2]#CC(F)=[CH2:1].C[C:3](C1CC1)=[NH:4] → C[C:2]1=C=C(F)[CH2:1][NH:4][C:3]1(C)C1CC1 ([4+2] cycloaddition): formed C1–N4, C2–C3; activation energy 33.2 ± 0.8 kcal/mol

CC#C[C:2](F)=[CH2:1].CC(=N)[CH:3]1C[CH2:4]1 → CC#C[C@@:2]1(F)[CH2:1][CH2:4]C[C@H:3]1C(C)=N (two become one): broken C3–C4; formed C1–C4, C2–C3; activation energy 60.1 ± 2.2 kcal/mol

---

C=[C:1]1[SiH2:2]C[CH:3]1[NH2:4] → C=[C:1]=[CH:3]C[SiH2:2][NH2:4] (rearrangement): broken C1–Si2, C3–N4; formed Si2–N4; activation energy 55.7 ± 0.4 kcal/mol

C=[C:1]1[SiH2]C[CH:2]1[NH2:3] → C=[CH:1][SiH2]C[CH:2]=[NH:3] (rearrangement): broken C1–C2, N3–H4; formed C1–H4; activation energy 58.3 ± 2.0 kcal/mol

C1[SiH2][C:2](=[CH2:1])C1[NH2:3] → C1[SiH2][C@@:2]2([CH3:1])[C@@H]1[NH:3]2 (rearrangement): broken N3–H4; formed C1–H4, C2–N3; activation energy 73.8 ± 0.4 kcal/mol

NC1[C:2](=[CH2:1])[SiH2][CH2:3]1 → N[C@H]1[C@:2]2([CH3:1])[SiH2][C@@H:3]12 (rearrangement): broken C3–H4; formed C1–H4, C2–C3; activation energy 85.7 ± 0.5 kcal/mol

C=C1[SiH2][CH2:1][CH:2]1[NH2:3] → C=C([SiH2][CH3:1])[CH:2]=[NH:3] (rearrangement): broken C1–C2, N3–H4; formed C1–H4; activation energy 86.2 ± 0.4 kcal/mol

---

C=C(F)/C=C1\C[N:1]2S[CH:2]12 → C=C(F)/C=C1\C[N:1]=[S+][CH-:2]1 (ring opening): broken N1–C2; activation energy 27.7 ± 2.1 kcal/mol

C=C(F)/C=C1\CN2[S:1][CH:2]12 → C=C(F)/C=C1\C[N+]([S-:1])=[CH:2]1 (ring opening): broken S1–C2; activation energy 29.4 ± 2.1 kcal/mol

FC(/C=C1/C2SN2[CH2:2]1)=[CH2:1] → F/C(=C/C1=[CH:2]N2SC12)[CH3:1] ([1,5] hydrogen shift): broken C2–H3; formed C1–H3; activation energy 41.8 ± 0.6 kcal/mol

FC(/C=[C:2]1\CN2SC21)=[CH2:1] → FC1=C[C@@:2]2(CN3S[C@H]32)[CH2:1]1 (ring closure (ring of 4)): formed C1–C2; activation energy 46.4 ± 0.6 kcal/mol

C=C(F)/C=C1/C2[N:2]([CH2:1]1)[S:3]2 → C=C(F)/C=C1/C([SH:3])[N:2]=[CH:1]1 (rearrangement): broken C1–H4, N2–S3; formed S3–H4; activation energy 54.3 ± 2.1 kcal/mol

---

FC1=C=[C:1]2CC[CH:2]([O:3]1)[O:4]2 → FC(C#[C:1]CC[CH:2]=[O:4])=[O:3] (rearrangement): broken C1–O4, C2–O3; activation energy 7.4 ± 0.6 kcal/mol

F[C:1]1=C=C2CC[CH:2]([O:3]1)[O:4]2 → F[C:1]#CC(CC[CH:2]=[O:3])=[O:4] (rearrangement): broken C1–O3, C2–O4; activation energy 23.1 ± 0.7 kcal/mol

---

C[C@@]12C[C@@H]1[C@@H](O)[C:1](=S)N[NH:2]2 → C[C@@]12C[C@@H]1[C@@H](O)[C@H:1]([S-])[NH+]=[N:2]2 (hydrogen shift): broken N2–H3; formed C1–H3; activation energy 71.8 ± 2.1 kcal/mol

C[C@@]12C[C@@H]1[C@@H](O)[C:1](=S)N[NH:2]2 → C[C@@]12C[C@@H]1[C@@H](O)[C@@H:1]([S-])[NH+]=[N:2]2 (hydrogen shift): broken N2–H3; formed C1–H3; activation energy 78.4 ± 2.1 kcal/mol

---

CS(=O)(=O)[O:2][CH3:1].C[S+](C)[CH2-:3] → CS(=O)([O-])=[O:2].C[S+](C)[CH2:3][CH3:1] (substitution at carbon): broken C1–O2; formed C1–C3; activation energy 12.7 ± 0.7 kcal/mol

COS(=O)(=O)[CH3:1].C[S+](C)[CH2-:2] → COS(=O)([O-])=[CH2:1].C[S+](C)[CH3:2] (hydrogen transfer between molecules): broken C1–H3; formed H3–C2; activation energy 18.6 ± 0.7 kcal/mol